Loss of ammonia, calculated barrier and reaction energy (electronic energies, gas phase; products apart; closed-shell steps only; ±0.6 kcal/mol)

(barrier, reaction energy; kcal/mol)
C/C(=C\CN)C1CCC1 → C=CC(=C)C1CCC1.N: 54.7, 11.6
C/C(S)=C(/N)Cl → CC1=C(Cl)S1.N: 73.1, 50.9
C/C(=C/CN)C1CC1 → C=CC(C)=C1CC1.N: 59.1, 18.2
CC(C)=CCN → C=CC(=C)C.N: 53.0, 11.1
C/C(O)=C/CN → C=CC(=C)O.N: 78.3, 18.4
C/C=C(/C)CN → C=CC(=C)C.N: 57.3, 10.7
C=CNB[C@@H](F)C[C@@H](C)N → C=CCC(F)BNC=C.N: 76.6, 17.8
NCCC#CC(N)CO → N.NCCC#C/C=C/O: 76.9, 11.2
C[C@@H]1C[C@](N)(F)O[C@]2(N)C[C@@H]12 → C[C@H](CC(=O)F)[C@@H]1CC1=N.N: 29.8, -10.3
CC#CN(C)C(C)(C)N → C=C(C)N(C)C#CC.N: 72.2, 15.1
CO/C(=C/C(C)N)CCl → C=C/C=C(\CCl)OC.N: 77.3, 12.8
C=C1NC(N)C1(C)C → C=C1N=CC1(C)C.N: 56.7, 21.5